[1,3] hydrogen shift, calculated (gas phase, electronic energies; closed-shell steps only; from a machine-learned potential)

(barrier, reaction energy; kJ/mol)
CC/N=C(C)\C(C)=C/Br | C=C(NCC)/C(C)=C\Br | 275 ± 3 | 17 ± 3
CC(C)OC(C)(F)C(=O)S | CC(C)OC(C)(F)C(O)=S | 139 ± 3 | 18 ± 3
CCC1(CC)N=C(S)C1O | CCC1(CC)NC(=S)C1O | 157 ± 3 | -52 ± 3
CC(=O)[C@H](N=N)[C@@](C)(Cl)Br | CC(=O)/C(=N/N)C(C)(Cl)Br | 266 ± 3 | -33 ± 3
C=C(C[SiH3])/C(S)=C(/N)O | C=C(C[SiH3])C(S)C(N)=O | 197 ± 3 | -56 ± 3
CC/C(=N\SC)C(C)N | CC/C(NSC)=C(/C)N | 273 ± 3 | 27 ± 3
CCC(=O)C1=CCCO1 | C/C=C(\O)C1=CCCO1 | 307 ± 2 | 37 ± 2
COC[C@H]1O[C@@H]1S(C)(=O)=O | COCC1OC1=S(C)(=O)O | 286 ± 3 | 240 ± 3
CC(=O)C[C@H]1O[C@@H]1C(N)=O | CC(=O)C[C@H]1O[C@@H]1C(=N)O | 204 ± 3 | 55 ± 3
N/N=C(/O)CF | NNC(=O)CF | 152 ± 2 | -57 ± 2
CC(=O)[C@H]1O[C@@H]1C(N)=O | CC(=O)[C@H]1O[C@@H]1C(=N)O | 202 ± 3 | 53 ± 3
CC/N=C(\C)CNC | CCN/C(C)=C/NC | 261 ± 2 | 15 ± 2
NC(=O)[C@H]1O[C@@H]1O | N/C(O)=C1\OC1O | 294 ± 2 | 157 ± 2
NOC(COCO)C(=O)Br | NO/C(COCO)=C(/O)Br | 346 ± 3 | 70 ± 3
C[Si](C)(C)[C@H]1O[C@@H]1CC(=O)O | C[Si](C)(C)[C@H]1O[C@@H]1C=C(O)O | 314 ± 3 | 82 ± 3